Isomers by computed energy, kJ/mol (gas phase, electronic energies; best shapes found; machine-learned potential, ±3 kJ/mol)

OC1=CCC/C1=N\CCl  0
OC1=C(/N=C/Cl)CCC1  7
O=C1CCC/C1=N\CCl  15
C=CC/C(C=O)=N\CCl  96